Isomers, calculated energies in kcal/mol (electronic energies, gas phase; best shapes found; from a machine-learned potential, ±0.6 kcal/mol)

| isomer | energy |
|---|---|
| NC1=CCCC(F)C1 | 0.0 |
| N=C1CCCC1CF | 4.5 |
| NC1=CCCC1CF | 6.1 |
| N[C@]12CCC[C@H]1[C@@H]2F | 21.2 |
| N=C=CCCCCF | 30.9 |

| isomer | energy |
|---|---|
| CO/C(=N/O)NCC1CC1 | 0.0 |
| CC/C=C/NC(N=O)OC | 14.3 |
| COC(N=O)NCC1CC1 | 25.1 |